Calculated reactions, lowest barriers found (gas phase, electronic energies; reactants and products apart; closed-shell steps only)

CC1=CCCC(=S)S1

| product | barrier (kJ/mol) | reaction energy (kJ/mol) |
|---|---|---|
| CC1=[S+]C([S-])CC=C1 | 252 ± 2 | 162 ± 9 |
| CC1=[S+]C([S-])=CCC1 | 261 ± 2 | 142 ± 2 |
| C=CC1(C)SC(=C)S1 | 262 ± 9 | 98 ± 2 |
| C[C@]12C=CC[C@@]1(S)S2 | 279 ± 9 | 40 ± 2 |
| C=C1S[C@]2(S)CC[C@H]12 | 291 ± 2 | 130 ± 2 |
| C=C=S.C=CC(C)=S | 291 ± 3 | 208 ± 2 |
| C/C(S)=C/CC=C=S | 300 ± 9 | 128 ± 2 |

CSc1cc(C)no1.FC1CONS1

| product | barrier (kJ/mol) | reaction energy (kJ/mol) |
|---|---|---|
| CSC1=C[C@](C)(N2OC[C@H](F)S2)NO1 | 185 ± 4 | 42 ± 4 |
| CS[C@]1(N2OC[C@@H](F)S2)CC(C)=NO1 | 209 ± 4 | -22 ± 4 |

CSC(C)(N)C(=O)F

| product | barrier (kJ/mol) | reaction energy (kJ/mol) |
|---|---|---|
| CC(=N)C(=O)F.CS | 204 ± 9 | 83 ± 2 |
| C/C(N)=C(/O)F.C=S | 217 ± 2 | 198 ± 2 |
| CSC(C)=N.F.[C-]#[O+] | 241 ± 2 | 86 ± 2 |
| CS[C@]1(C)N[C@]1(O)F | 304 ± 2 | 132 ± 2 |